Computed reactant, transition state and product (gas phase, no zero-point energy; from a machine-learned potential, ±0.6 kcal/mol)

COCS/C(O)=C/N → COCS.NC=C=O

17
reactant, positions in Å
C -2.3 -1.3 -0.4
O -1.5 -0.8 0.7
C -1.5 0.6 0.7
S -0.5 1.3 -0.6
C 1.1 0.9 -0.1
O 1.6 1.6 1.0
C 1.8 -0.1 -0.6
N 3.2 -0.3 -0.3
H -2.3 -2.4 -0.3
H -1.9 -1.0 -1.3
H -3.3 -1.0 -0.3
H -2.5 1.0 0.6
H -1.1 0.9 1.7
H 1.2 2.5 1.0
H 1.4 -0.7 -1.4
H 3.4 -1.3 -0.3
H 3.4 0.1 0.6

17
transition state, 53.4 kcal/mol above the reactant
C -2.5 -1.1 -0.3
O -1.6 -0.8 0.7
C -1.3 0.5 0.8
S -0.3 1.2 -0.6
C 1.3 0.8 0.0
O 1.6 1.6 1.0
C 2.0 -0.2 -0.6
N 3.4 -0.4 -0.3
H -2.7 -2.2 -0.3
H -2.2 -0.8 -1.3
H -3.5 -0.6 -0.1
H -2.2 1.1 0.9
H -0.7 0.6 1.7
H 0.3 2.2 0.3
H 1.6 -0.7 -1.4
H 3.7 -1.3 -0.3
H 3.7 0.1 0.5

17
product, 24.7 kcal/mol relative to the reactant
C -3.2 -0.9 -0.3
O -2.0 -1.1 0.3
C -1.2 0.1 0.5
S -0.6 0.9 -1.0
C 2.3 0.8 0.9
O 1.7 1.2 1.9
C 2.9 0.4 -0.2
N 4.0 -0.5 -0.1
H -3.7 -1.8 -0.4
H -3.1 -0.5 -1.3
H -3.8 -0.2 0.2
H -1.8 0.8 1.0
H -0.4 -0.2 1.1
H -1.6 1.6 -1.3
H 2.6 0.8 -1.1
H 3.7 -1.4 0.2
H 4.8 -0.2 0.5

Changing bonds at start, saddle and product (Å; atoms numbered as listed): S4-C5 1.74, 1.81, 3.46; O6-H14 0.96, 1.57, 4.67; S4-H14 2.64, 1.48, 1.34


C/C=N\CC(=C=NO)NC → C/C=N\C/C(C#N)=N\C.O (loss of water)

21
reactant, positions in Å
C 1.6 0.9 1.7
C 1.0 -0.5 1.8
N -0.2 -0.9 1.4
C -1.1 0.0 0.8
C -0.9 0.1 -0.7
C -0.1 1.1 -1.1
N 0.3 2.2 -1.5
O 1.7 2.2 -1.6
N -1.5 -0.8 -1.5
C -1.3 -2.2 -1.1
H 0.8 1.6 1.9
H 2.4 1.0 2.4
H 2.0 1.1 0.7
H 1.6 -1.3 2.2
H -2.1 -0.3 1.0
H -1.0 1.0 1.3
H 1.9 3.1 -1.9
H -1.3 -0.6 -2.5
H -1.9 -2.8 -1.8
H -1.6 -2.4 -0.1
H -0.2 -2.5 -1.2

21
transition state, 14.4 kcal/mol above the reactant
C 1.5 0.8 1.4
C 0.9 -0.5 1.8
N -0.3 -0.9 1.7
C -1.2 0.0 1.1
C -0.9 0.4 -0.3
C -0.9 1.7 -0.7
N -0.2 2.3 -1.5
O 1.2 1.2 -2.0
N -0.7 -0.5 -1.2
C -0.9 -1.9 -1.1
H 0.8 1.6 1.6
H 2.4 1.0 2.0
H 1.7 0.8 0.3
H 1.6 -1.3 2.2
H -2.2 -0.4 1.2
H -1.3 0.9 1.7
H 1.6 1.8 -2.6
H -0.2 -0.1 -2.0
H -1.6 -2.3 -1.9
H -1.3 -2.2 -0.1
H 0.0 -2.4 -1.2

21
product, -54.7 kcal/mol relative to the reactant
C 1.6 0.7 1.2
C 0.9 -0.5 1.8
N -0.3 -0.8 1.8
C -1.3 0.2 1.2
C -1.1 0.5 -0.3
C -1.0 1.9 -0.6
N -0.9 3.0 -0.9
O 1.6 0.1 -2.3
N -1.0 -0.4 -1.2
C -1.1 -1.8 -0.9
H 0.9 1.6 1.3
H 2.5 0.9 1.8
H 1.8 0.6 0.2
H 1.6 -1.3 2.2
H -2.3 -0.2 1.4
H -1.2 1.1 1.8
H 1.9 0.7 -3.0
H 0.7 0.1 -2.3
H -1.8 -2.2 -1.7
H -1.5 -2.0 0.1
H -0.1 -2.2 -1.1

Changing bonds at start, saddle and product (Å; atoms numbered as listed): N7-O8 1.44, 1.87, 4.09; N9-H18 1.01, 1.03, 2.04; O8-H18 4.24, 1.96, 0.97


C/N=C/C(C)=C(\N)OC → CN/C=C(/C)C(=N)OC ([1,5] hydrogen shift)

21
reactant, positions in Å
C -3.3 0.4 1.0
N -2.0 -0.0 0.7
C -1.2 0.9 0.2
C 0.2 0.8 -0.2
C 0.9 2.0 -0.7
C 0.8 -0.4 -0.1
N 0.2 -1.5 0.3
O 2.1 -0.5 -0.5
C 2.7 -1.8 -0.5
H -3.5 1.4 0.8
H -3.5 0.2 2.1
H -4.0 -0.2 0.5
H -1.6 1.9 0.1
H 1.8 2.2 -0.1
H 0.3 2.9 -0.7
H 1.3 1.8 -1.7
H 0.6 -2.4 0.4
H -0.8 -1.4 0.6
H 3.7 -1.6 -0.8
H 2.8 -2.1 0.5
H 2.2 -2.5 -1.1

21
transition state, 4.5 kcal/mol above the reactant
C -3.2 0.2 1.0
N -1.9 -0.0 0.6
C -1.1 1.0 0.2
C 0.2 0.9 -0.2
C 1.0 2.0 -0.7
C 0.8 -0.4 -0.1
N 0.1 -1.4 0.3
O 2.1 -0.5 -0.5
C 2.7 -1.8 -0.5
H -3.5 1.2 0.9
H -3.4 -0.1 2.1
H -3.9 -0.4 0.5
H -1.6 2.0 0.1
H 1.8 2.2 -0.1
H 0.3 2.9 -0.7
H 1.3 1.9 -1.8
H 0.5 -2.3 0.4
H -1.0 -1.0 0.6
H 3.7 -1.6 -0.8
H 2.7 -2.1 0.6
H 2.2 -2.5 -1.1

21
product, -6.7 kcal/mol relative to the reactant
C -3.3 0.3 1.0
N -2.0 0.0 0.7
C -1.1 0.9 0.2
C 0.2 0.8 -0.2
C 1.0 1.9 -0.7
C 0.8 -0.5 -0.1
N 0.2 -1.6 0.3
O 2.1 -0.5 -0.5
C 2.8 -1.7 -0.5
H -3.5 1.3 0.9
H -3.5 0.1 2.1
H -4.0 -0.3 0.5
H -1.6 1.9 0.1
H 1.8 2.1 -0.1
H 0.4 2.8 -0.7
H 1.3 1.8 -1.7
H 0.8 -2.4 0.3
H -1.6 -0.9 0.7
H 3.8 -1.5 -0.9
H 2.9 -2.1 0.5
H 2.4 -2.5 -1.2

Bond lengths, start to saddle to product (Å; atoms in order): N7-H18 1.02, 1.22, 1.92; N2-H18 1.82, 1.32, 1.02